Calculated barriers (gas phase, electronic energies)

**CN(N)C1ON1C**

| product | barrier (kJ/mol) |
|---|---|
| CN(N)N(C)C=O | 143 ± 9 |
| CNC(=O)N(C)N | 185 ± 9 |
| C=NC(O)N(C)N | 211 ± 2 |
| C=NC1ON1C.N | 308 ± 9 |